Computed reactions, easiest found (gas phase, electronic energies; closed-shell steps only; machine-learned potential)

**CO[C@@H]1C[C@@H](C)CC1(C)C**
* C=CCC(OC)C(C)(C)C, barrier 396 ± 9 kJ/mol, ΔE +77 ± 2 kJ/mol
* CC[C@@]1(C)C[C@H](C)C[C@H]1O, barrier 453 ± 9 kJ/mol, ΔE -37 ± 2 kJ/mol
* C=C(C)CC(C)CCOC, barrier 461 ± 2 kJ/mol, ΔE +78 ± 2 kJ/mol